Calculated start, saddle point and product (gas phase, electronic energies; ±2 kcal/mol)

OC12C=C(CC1)CN2 → OC1=CC2(CC2)CN1 ([1,3] shift of a group)

Reactant (Å):
O 0.5 0.8 2.2
C 0.1 0.5 0.9
C -1.4 0.2 0.5
C -1.1 -0.1 -0.8
C -0.3 -1.4 -0.7
C 0.6 -1.0 0.5
C -0.1 1.0 -1.4
N 0.6 1.4 -0.1
H 0.3 1.7 2.3
H -1.9 -0.5 1.1
H -1.0 -2.2 -0.4
H 0.2 -1.7 -1.6
H 1.7 -1.0 0.3
H 0.5 -1.7 1.4
H 0.5 0.6 -2.1
H -0.7 1.8 -1.8
H 1.6 1.4 -0.2

Transition state (Å), 26.5 kcal/mol above it:
O 0.3 1.1 2.2
C -0.1 0.7 1.0
C -1.3 0.1 0.6
C -1.0 -0.2 -0.7
C -0.3 -1.6 -0.7
C 0.8 -1.3 0.3
C -0.2 0.9 -1.3
N 0.4 1.5 -0.1
H 0.5 2.0 2.2
H -1.8 -0.6 1.3
H -1.0 -2.3 -0.2
H 0.0 -1.9 -1.6
H 1.7 -0.7 -0.1
H 1.2 -2.1 0.9
H 0.6 0.5 -2.0
H -0.8 1.6 -1.9
H 1.4 1.6 -0.1

Product (Å), at -60.7 kcal/mol:
O -0.4 1.9 2.4
C -0.2 1.2 1.3
C -0.6 -0.1 1.0
C -0.1 -0.5 -0.3
C -0.7 -1.6 -1.1
C 0.7 -1.8 -0.4
C 0.4 0.8 -0.9
N 0.5 1.8 0.2
H -0.4 2.8 2.1
H -1.2 -0.7 1.7
H -1.5 -2.2 -0.7
H -0.7 -1.5 -2.2
H 1.6 -1.8 -1.1
H 0.7 -2.5 0.4
H 1.3 0.7 -1.4
H -0.4 1.1 -1.6
H 1.4 1.9 0.5

Bond lengths, start to saddle to product (Å; atoms in order): C2–C6 1.57, 2.32, 3.54; C4–C6 2.35, 2.39, 1.51